Hydrogen transfer between molecules, calculated reaction energy and barrier (gas phase, no zero-point energy; relative to separate molecules; products in contact; from a machine-learned potential)

(reaction energy, barrier; kcal/mol)
FC(F)c1ccc[nH]1.O=[O+][O-]>>FC(F)C1=[N+]=CC=C1.[O-]OO  12.1 ± 2.1  31.8 ± 2.1
Br.c1c[nH]c(-c2cccs2)c1>>C1=C/C(=C2\C=CCS2)[NH+]=C1.[Br-]  6.1 ± 0.8  17.4 ± 0.8
Br.CN(C)c1ccc[nH]1>>C[N+](C)=C1CC=CN1.[Br-]  -9.7 ± 0.7  -0.2 ± 0.6
CCC12CN1P2.ClC1=CCN=C1>>CCC12CN1[P-]2.ClC1=CC[NH+]=C1  33.3 ± 2.2  34.0 ± 2.2
CC(=O)O.CN(C)c1ccc[nH]1>>C=C([O-])O.C[N+](C)=C1CC=CN1  38.1 ± 0.8  40.6 ± 0.8
Br.Clc1ccc(-c2ccc[nH]2)cc1>>Clc1ccc(C2=[NH+]CC=C2)cc1.[Br-]  -0.2 ± 0.9  12.3 ± 0.9